Calculated reactions, lowest barriers found (gas phase, no zero-point energy; products apart; ±3 kJ/mol)

# C=COC(=O)C(C)(O)SC
→ C=CO.CSC(C)=O.[C-]#[O+]: Ea = 196 kJ/mol   reaction energy 55 kJ/mol
→ C=COC(=O)C(C)=O.CS: Ea = 218 kJ/mol   reaction energy 62 kJ/mol  (loss of methanethiol)
→ C=CO/C(O)=C(/C)O.C=S: Ea = 232 kJ/mol   reaction energy 212 kJ/mol
→ CSC(C)(O)C(=O)CC=O: Ea = 238 kJ/mol   reaction energy -18 kJ/mol  ([1,3] shift of a group)
→ C#C.CSC(C)(O)C(=O)O: Ea = 250 kJ/mol   reaction energy 120 kJ/mol  (loss of acetylene)
→ C.C=COC(=O)C(=O)SC: Ea = 380 kJ/mol   reaction energy 27 kJ/mol  (loss of methane)